Isomers by computed energy, kJ/mol (electronic energies, gas phase; best shapes found; ±2 kJ/mol)

C=C1CC[C@@H]([C@H]2C[C@@H]2F)C1=O  0
CC(=C=O)C/C=C/C/C=C/F  68
CC(=C=O)C/C=C/[C@H]1C[C@@H]1F  100

---

CCCC(S)CC=N  0
CCC[C@H]1S[C@@H]1CN  1
CCCC(S)/C=C\N  2